Loss of propene: 6 computed examples (electronic energies, gas phase; products apart; closed-shell steps only; machine-learned potential)

(barrier, reaction energy; kJ/mol)
CC(C)N(O)C#CF → C=CC.ON=C=CF: 169 ± 2, -16 ± 2
C=CCPCC → C=CC.CC=P: 183 ± 2, 106 ± 2
CC(C)O/C=N\O → C=CC.O=CNO: 214 ± 2, 47 ± 2
CC(C)O/C=N\O → C=CC.O/C=N\O: 251 ± 2, 51 ± 2
CCCC=C=C(Br)CN → C#CC(Br)CN.C=CC: 253 ± 3, 112 ± 3
C=CCC(=O)C1CC1 → C=CC.O=C=C1CC1: 318 ± 1, 169 ± 1